Reactions found by calculation (gas phase, electronic energies; relative to separate molecules; ±0.8 kcal/mol)

N1SS[C:2]2=[CH:1]B12.S/[CH:4]=C/C#[CH:3] → S[C@H:4]1C=C=[CH:3][C@:2]23SSNB2[C@@H:1]31 ([4+2] cycloaddition): formed C1–C4, C2–C3; barrier 18.9 kcal/mol; energy change -27.4 kcal/mol